Computed activation energies (electronic energies, gas phase; relative to separate molecules; closed-shell steps only)

# BO.CC(=O)CC=C=O

| product | barrier (kcal/mol) | kind |
|---|---|---|
| CC(CC=C=O)OBO | 12.5 ± 0.6 | addition |
| CC(=O)CCBO.[C-]#[O+] | 29.3 ± 0.6 |  |
| BOC(C)(O)CC=C=O | 37.1 ± 0.6 | addition |

# O=C=Cc1ccco1.[SiH4]

| product | barrier (kcal/mol) | kind |
|---|---|---|
| O=CC([SiH3])c1ccco1 | 27.4 ± 0.6 | addition |
| [SiH3]O/C=C/c1ccco1 | 28.1 ± 0.6 | addition |
| O=C=C[C@@H]1C=C[C@@H]([SiH3])O1 | 38.8 ± 0.6 | addition |
| O=C=CC1([SiH3])C=CCO1 | 39.4 ± 0.6 | addition |
| O=C([SiH3])/C=C1\CC=CO1 | 40.6 ± 0.6 | addition |
| O=C([SiH3])/C=C1/CC=CO1 | 58.7 ± 0.6 | addition |

# Br.CC(=O)OC=C=O

| product | barrier (kcal/mol) | kind |
|---|---|---|
| CC(=O)OCC(=O)Br | 16.5 ± 0.6 | addition |
| CC(O)(Br)OC=C=O | 23.1 ± 0.6 | addition |
| CC(=O)OC(Br)C=O | 32.7 ± 2.1 | addition |
| CC(=O)O/C=C(/O)Br | 36.2 ± 0.6 | addition |
| CC(=O)O/C=C(\O)Br | 38.3 ± 0.6 | addition |

# CC(=O)C=C=O.CS

| product | barrier (kcal/mol) | kind |
|---|---|---|
| CSC(=O)CC(C)=O | 33.1 ± 0.6 | addition |
| CSC(=O)/C=C(\C)O | 43.1 ± 0.6 | addition |
| CSC(C=O)C(C)=O | 49.4 ± 2.1 | addition |
| C=C=O.CSC(C)=O | 50.7 ± 0.6 |  |
| CC(=O)CC(=O)CS | 63.7 ± 0.6 | addition |

# C#C[C@@](C)([C@@H]1CN1)[C@@H](C)C=C

| product | barrier (kcal/mol) | kind |
|---|---|---|
| C/C=C/CC=C=C(C)C1CN1 | 36.5 ± 0.8 | [3,3] sigmatropic shift |
| C=C=C(C)C1CN1.C=C=CC | 70.8 ± 0.8 |  |
| C=C[C@H](C)[C@@]1(C)C(=C)N2C[C@H]21 | 88.7 ± 0.9 |  |

# CC(C)/C=C/N(C)C.F

| product | barrier (kcal/mol) | kind |
|---|---|---|
| CC(C)CC(F)N(C)C | 22.0 ± 0.6 | addition |
| CC(C)/C=C/F.CNC | 49.0 ± 0.6 |  |
| CC(C)C(F)CN(C)C | 50.6 ± 0.6 | addition |
| CCC.CN(C)/C=C/F | 103.3 ± 0.7 |  |

# CN(C)/C=C/C(F)(F)F.CP(C)C

| product | barrier (kcal/mol) | kind |
|---|---|---|
| CN(C)C(CP(C)C)CC(F)(F)F | 68.4 ± 0.9 | addition |
| C[NH+](C)[CH-]C(CP(C)C)C(F)(F)F | 74.4 ± 0.9 | addition |

# C=NOCC(=O)NN

| product | barrier (kcal/mol) | kind |
|---|---|---|
| N/N=C1/CONCO1 | 47.1 ± 0.6 |  |
| C#N.NNC(=O)CO | 56.2 ± 0.6 | loss of hydrogen cyanide |
| C=C(NN)OCN=O | 67.0 ± 0.6 | [3,3] sigmatropic shift |
| NN1CNOCC1=O | 68.9 ± 0.6 |  |